Calculated reaction energies (electronic energies, gas phase; reactants and products apart; closed-shell steps only; machine-learned potential, ±2 kJ/mol)

{"reactant": "CB(C)N(C)C(C)=N", "reactions_kj_mol": [{"product": "CN/C(C)=N/B(C)C", "reaction_energy": -1, "type": "[1,3] shift of a group"}, {"product": "C=C1N[B-](C)(C)[NH+]1C", "reaction_energy": 75}, {"product": "C=C(N)N(C)B(C)C", "reaction_energy": 26, "type": "[1,3] hydrogen shift"}, {"product": "C=NB(C)C.C[C]N", "reaction_energy": 276}, {"product": "C.CB(C)N(C)C#N", "reaction_energy": 43, "type": "loss of methane"}]}

---

{"reactant": "NC1=NNC=C=C1", "reactions_kj_mol": [{"product": "C#C/C=C(/N)N=N", "reaction_energy": 41, "type": "ring opening"}, {"product": "N=C1C=C=CNN1", "reaction_energy": 100, "type": "[1,3] hydrogen shift"}, {"product": "NC1=C=C=CNN1", "reaction_energy": 217, "type": "[1,3] hydrogen shift"}]}

---

{"reactant": "CC(C)Oc1ccnn1Cl", "reactions_kj_mol": [{"product": "CC(C)OC1(Cl)C=CN=N1", "reaction_energy": -8, "type": "[1,5] shift of a group"}, {"product": "C=CC.O=C1CC=NN1Cl", "reaction_energy": 77, "type": "loss of propene"}, {"product": "CC(C)Oc1ccn(Cl)n1", "reaction_energy": -11, "type": "[1,5] shift of a group"}, {"product": "C=CC.Oc1ccnn1Cl", "reaction_energy": 86, "type": "loss of propene"}, {"product": "CC(C)O/C(C=C=N)=N\\Cl", "reaction_energy": 41}]}

---

{"reactant": "CSN1PCC(O)=C1C", "reactions_kj_mol": [{"product": "C=S.CC1=NPCC1O", "reaction_energy": 72}, {"product": "CSC1(O)CPN=C1C", "reaction_energy": -51, "type": "[1,3] shift of a group"}, {"product": "CPN(SC)C(C)=C=O", "reaction_energy": 73}]}

---

{"reactant": "CNN(C)C(C)(F)F", "reactions_kj_mol": [{"product": "C=C(F)N(C)NC.F", "reaction_energy": 111, "type": "loss of hydrogen fluoride"}, {"product": "C=NC(C)(F)F.CN", "reaction_energy": -3, "type": "loss of methylamine"}, {"product": "C=N.CNC(C)(F)F", "reaction_energy": -12}, {"product": "C=C(F)F.CNNC", "reaction_energy": 162}, {"product": "CF.CN/N=C(/C)F", "reaction_energy": 82, "type": "loss of fluoromethane"}]}

---

{"reactant": "C[C@@H]1S[C@H]2NN12", "reactions_kj_mol": [{"product": "C/C=N/NC=S", "reaction_energy": -142}, {"product": "CC1SN1C=N", "reaction_energy": -115}, {"product": "CC(S)N1C=N1", "reaction_energy": 40}, {"product": "C=CSC1NN1", "reaction_energy": 0}]}

---

{"reactant": "C=C(C=O)CP.[C-]#[N+]/C=C/O", "reactions_kj_mol": [{"product": "C=C(CP)C(O)C#[N+]/[C-]=C/O", "reaction_energy": 128, "type": "addition"}]}

---

{"reactant": "C/C(Br)=C/O.C=C1CN(O)C1", "reactions_kj_mol": [{"product": "CC(Br)(C=O)CC1CN(O)C1", "reaction_energy": -139, "type": "addition"}, {"product": "C=C(Br)C(O)CC1CN(O)C1", "reaction_energy": -91, "type": "addition"}, {"product": "C=C(Br)C(O)C1(C)CN(O)C1", "reaction_energy": -97, "type": "addition"}, {"product": "C[C@@H](Br)[C@H](O)CC1=CN(O)C1", "reaction_energy": -93, "type": "addition"}, {"product": "C=C1CN(O[C@@H](O)[C@@H](C)Br)C1", "reaction_energy": -88, "type": "addition"}, {"product": "C/C(Br)=C/OCC1CN(O)C1", "reaction_energy": -58, "type": "addition"}]}